Computed reactant, transition state and product (gas phase, no zero-point energy; from a machine-learned potential, ±0.9 kcal/mol)

O=C(CBr)OC(=O)COC(F)(F)F → O=C(O)CBr.O=C=COC(F)(F)F

17
reactant, positions in Å
C 1.31 2.55 -1.67
C 0.18 1.68 -1.19
O -0.76 1.36 -1.85
O 0.37 1.31 0.10
C -0.57 0.43 0.68
O -1.23 0.79 1.59
C -0.53 -0.94 0.06
Br 2.83 1.43 -2.06
O -1.39 -1.83 0.76
C -0.79 -2.55 1.72
F -1.73 -3.16 2.41
F 0.03 -3.48 1.22
F -0.06 -1.81 2.55
H 1.62 3.25 -0.90
H 1.02 3.05 -2.58
H 0.50 -1.30 0.04
H -0.90 -0.87 -0.96

17
transition state, 40.2 kcal/mol above the reactant
C 1.38 2.41 -1.85
C 0.57 1.41 -1.09
O -0.31 0.75 -1.73
O 0.80 1.27 0.14
C -0.46 0.39 1.09
O -0.93 1.10 1.87
C -0.56 -0.78 0.32
Br 2.95 1.48 -2.51
O -1.56 -1.67 0.77
C -1.17 -2.56 1.69
F -2.20 -3.30 2.02
F -0.20 -3.36 1.24
F -0.70 -1.98 2.80
H 1.73 3.20 -1.20
H 0.84 2.78 -2.71
H 0.39 -1.24 0.06
H -0.68 -0.01 -0.97

17
product, +27.8 kcal/mol relative to the reactant
C 1.53 2.44 -2.25
C 0.80 1.59 -1.26
O -0.26 0.98 -1.80
O 1.13 1.47 -0.10
C -0.87 0.28 1.49
O -1.20 1.26 1.99
C -0.55 -0.85 0.87
Br 2.68 1.29 -3.31
O -1.46 -1.91 0.93
C -1.23 -2.80 1.92
F -2.11 -3.76 1.81
F -0.00 -3.32 1.85
F -1.35 -2.24 3.13
H 2.16 3.15 -1.74
H 0.85 2.93 -2.94
H 0.43 -1.01 0.45
H -0.65 0.41 -1.12

Bond lengths, start to saddle to product (Å; atoms in order): O4–C5 1.41, 1.80, 2.81; C7–H17 1.09, 1.51, 2.35; O3–H17 2.40, 1.14, 0.97